Substituent effects on [R]C[C]O (loss of carbon monoxide), calculated (electronic energies, gas phase; products apart; closed-shell steps only; lowest routes found; machine-learned potential, ±0.4 kcal/mol)

R = trifluoromethyl: O[C]CC(F)(F)F → CC(F)(F)F.[C-]#[O+]

| R | barrier relative to R = H (kcal/mol) | reaction energy (kcal/mol) |
|---|---|---|
| chloromethyl | +0.2 | -56.2 |
| cyclobutyl | -4.2 | -55.0 |
| carboxymethyl | -14.7 | -53.5 |
| difluoromethyl | -0.4 | -57.7 |
| 4-chlorophenyl | -2.4 | -52.4 |
| 4-pyridyl | -3.7 | -54.3 |
| 4-nitrophenyl | -1.8 | -52.5 |
| fluoro | +7.7 | -49.2 |
| acetamido | -42.4 | -50.3 |
| 4-cyanophenyl | -2.0 | -52.6 |
| trifluoromethyl | -1.8 | -60.5 |
| formyl | -2.0 | -52.9 |
| fluoromethyl | +2.8 | -56.5 |
| cyanomethyl | +1.1 | -52.4 |
| trimethylsilyl | +0.3 | -47.9 |
| amino | -20.9 | -45.6 |
| tert-butyl | -0.1 | -52.1 |
| H | 0.0 | -53.4 |
| isopropyl | +1.2 | -52.3 |
| ethyl | +1.8 | -51.6 |
| benzyl | -1.0 | -51.8 |
| propargyl | +2.8 | -55.7 |
| hydroxymethyl | -1.3 | -53.7 |
(R = H: 59.6 kcal/mol)